Partners for c1c[nH]c(C2CC2)c1: lowest calculated barriers found (electronic energies, gas phase; reactants and products apart; from a machine-learned potential, ±0.7 kcal/mol)

| partner | products | barrier (kcal/mol) | reaction energy (kcal/mol) |
|---|---|---|---|
| methylborane | CBC1C=C(C2CC2)NC1 | 8.7 | -10.6 |
| hydrogen chloride | ClC1(C2CC2)CC=CN1 | 19.3 | 2.1 |
| nitrone | CN1C[C@H]2C=C(C3CC3)N[C@H]2O1 | 22.2 | -13.3 |
| hydrogen fluoride | C1=CC(C2CC2)=NC1.F | 31.2 | 11.2 |
| hydrogen sulfide | SC1(C2CC2)C=CCN1 | 32.8 | 7.5 |
| vinyl alcohol | O=CCC1C=C(C2CC2)NC1 | 34.2 | -8.8 |
| hydroxyborane | OBC1(C2CC2)C=CCN1 | 37.5 | -1.1 |
| silane | [SiH3][C@H]1C=C[C@H](C2CC2)N1 | 40.7 | 1.9 |
| imidazole | C1=CN[C@](C2CC2)([C@@H]2C=NC=N2)C1 | 42.6 | 13.7 |
| methanethiol | CSC1CC=C(C2CC2)N1 | 43.3 | -1.0 |